Ring closure (ring of 4), calculated (electronic energies, gas phase; ±0.5 kcal/mol)

barrier, reaction energy in kcal/mol
BCC1(N)CNOC1=C → C=C1ONCC12C[BH2-][NH2+]2: 5, -10
CC(=S)C1=CSC1 → CC1=C2CSC2S1: 37, 22
C=C1CNCC1=S → C1NCC2=C1CS2: 42, 17
C=C(CNP)C(=C)PN → NPC1=C(CNP)CC1: 42, 6
C=C/C=C(/C)N=C → C=CC1CN=C1C: 44, 4
C=NC1=CNC1(C)Cl → C[C@@]1(Cl)N[C@H]2CN=C21: 52, 30